[1,3] shift of a group, calculated (gas phase, no zero-point energy; closed-shell steps only)

(barrier; kcal/mol)
OCC(=S)C(O)O>>O/C=C(/CO)SO  70.5 ± 0.5
CC(N)SSN(C)C>>CC([S-])[NH2+]SN(C)C  48.0 ± 0.6
CCOC(=S)/N=C\Cl>>CCOC(Cl)N=C=S  49.0 ± 0.6
CPC#CC(O)Cl>>CPC(O)=C=CCl  72.6 ± 0.5
C=C1CC(=S)C1Br>>S=C1C=C(CBr)C1  42.3 ± 2.1
CC1=N[C@H]2[C@H](F)[C@@H]12>>C[C@]12N=C[C@H]1[C@@H]2F  31.2 ± 0.5
O=N[C@]12N=N[C@H]1C2=O>>O=C1ON=C2N=NC12  2.3 ± 0.6
COC(Cl)=C=C(C)Br>>CC#CC(Cl)(Br)OC  36.2 ± 0.6
NC1C=C(Br)CC1>>NC1(Br)C=CCC1  72.1 ± 0.5
C[C@H]1N(C=N)[C@H](O)[C@]1(C)O>>C[C@H]1NC=N[C@H](O)[C@]1(C)O  76.2 ± 0.7